Computed reactions, easiest found (gas phase, no zero-point energy; products apart; machine-learned potential)

# C/C=C/C(C)=C(/C)PBr
  CC/C=C(C)\C(C)=P\Br   barrier 22.7 ± 0.6 kcal/mol   reaction energy -2.1 ± 0.6 kcal/mol  ([1,5] hydrogen shift)
  CC1=C(C)P(Br)C(C)C1   barrier 32.8 ± 0.7 kcal/mol   reaction energy -25.7 ± 0.6 kcal/mol
  CC1=C[C@H](C)[C@]1(C)PBr   barrier 36.2 ± 0.6 kcal/mol   reaction energy +7.9 ± 0.7 kcal/mol  (ring closure (ring of 4))
  CC1=C[C@H](C)P(Br)[C@H]1C   barrier 46.4 ± 0.6 kcal/mol   reaction energy -21.8 ± 0.6 kcal/mol
  Br.C=C(/C=C/C)C(C)=P   barrier 52.2 ± 0.6 kcal/mol   reaction energy +37.9 ± 0.6 kcal/mol  (loss of hydrogen bromide)

---

# CONC1=NN=CCC1
  C=O.N=C1CCC=NN1   barrier 34.2 ± 0.7 kcal/mol   reaction energy -31.4 ± 0.6 kcal/mol  (loss of formaldehyde)
  CONC1=CCCN=N1   barrier 52.7 ± 0.6 kcal/mol   reaction energy +11.4 ± 0.6 kcal/mol  ([1,5] hydrogen shift)
  CONC1CC=CN=N1   barrier 55.7 ± 0.6 kcal/mol   reaction energy +13.8 ± 0.6 kcal/mol  ([1,5] hydrogen shift)
  C=C/N=N/C(=C)NOC   barrier 65.3 ± 2.1 kcal/mol   reaction energy +22.2 ± 0.6 kcal/mol  (ring opening)
  CC/C=N\N=C=NOC   barrier 93.4 ± 0.7 kcal/mol   reaction energy +23.3 ± 0.6 kcal/mol

---

# COC(C)(C)C(C)(Cl)Cl
  C=C(Cl)C(C)(C)OC.Cl   barrier 50.5 ± 0.7 kcal/mol   reaction energy +16.1 ± 0.6 kcal/mol  (loss of hydrogen chloride)
  COC(C)(Cl)C(C)(C)Cl   barrier 63.7 ± 0.6 kcal/mol   reaction energy -7.3 ± 0.6 kcal/mol
  C=C(C)C(C)(Cl)Cl.CO   barrier 67.0 ± 0.6 kcal/mol   reaction energy +16.7 ± 0.6 kcal/mol  (loss of methanol)
  C=O.CC(C)C(C)(Cl)Cl   barrier 82.5 ± 2.1 kcal/mol   reaction energy +8.7 ± 0.6 kcal/mol  (loss of formaldehyde)
  C=C(C)OC.CC(Cl)Cl   barrier 86.2 ± 0.7 kcal/mol   reaction energy +18.6 ± 0.6 kcal/mol
  CCC(Cl)(Cl)C(C)(C)O   barrier 106.7 ± 0.6 kcal/mol   reaction energy -14.7 ± 0.6 kcal/mol

---

# C=CC(=O)C/C(=C\S)[SiH2]C
  C=CC1(O)CC([SiH2]C)=CS1   barrier 34.2 ± 0.7 kcal/mol   reaction energy -7.0 ± 0.7 kcal/mol
  C[SiH2]C1(C=S)CCC(=O)C1   barrier 39.3 ± 0.7 kcal/mol   reaction energy -16.3 ± 0.7 kcal/mol
  C=CC(=O)CC(C=S)[SiH2]C   barrier 48.6 ± 0.7 kcal/mol   reaction energy -0.6 ± 0.7 kcal/mol
  C=C[C@H]1C/C(=C\S)[Si@H](C)O1   barrier 49.9 ± 0.7 kcal/mol   reaction energy -30.9 ± 0.7 kcal/mol
  C=C(C=S)[SiH2]C.C=CC=O   barrier 56.0 ± 0.7 kcal/mol   reaction energy +25.4 ± 0.7 kcal/mol
  C=C[C@H]1C[C@@](C=S)([SiH2]C)O1   barrier 72.0 ± 2.1 kcal/mol   reaction energy +26.3 ± 0.7 kcal/mol